[R]CC(=O)O with isoprene (addition): computed barriers for 6 substituents R (electronic energies, gas phase; relative to separate molecules; lowest routes found; ±0.03 eV)

R = dihydroxyboryl: C=CC(=C)C.O=C(O)CB(O)O → C=C(C)C(C)OC(=O)CB(O)O

| R | barrier relative to R = H (eV) | reaction energy (eV) |
|---|---|---|
| cyanomethyl | -0.04 | -0.62 |
| fluoro | -0.16 | -0.61 |
| dihydroxyboryl | -0.15 | -0.41 |
| cyclobutyl | -0.04 | -0.59 |
| silyl | -0.07 | -0.56 |
| H | 0.00 | -0.59 |
(R = H: 1.58 eV)